Isomers, calculated energies in kJ/mol (electronic energies, gas phase; best shapes found; from a machine-learned potential, ±9 kJ/mol)

N=CC(=[SiH2])C1CCS1  0
[NH2+]=C/C([SiH2-])=C1/CCS1  69
[NH2+]=CC(=[SiH2])C1([S-])CC1  105